[R]C(Cl)CC[O-] (loss of chloride): calculated barriers for 35 substituents R (gas phase, no zero-point energy; products in contact; lowest routes found; from a machine-learned potential)

R = methyl: CC(Cl)CC[O-] → CC1CCO1.[Cl-]

barrier, reaction energy (eV)
methoxy: 0.31 ± 0.02, -1.12 ± 0.02
aminomethyl: 0.47 ± 0.02, -0.99 ± 0.02
methyl: 0.53 ± 0.02, -0.94 ± 0.02
phenoxy: 0.53 ± 0.04, -1.00 ± 0.04
H: 0.45 ± 0.02, -0.81 ± 0.02
trifluoromethoxy: 0.57 ± 0.03, -1.23 ± 0.03
4-chlorophenyl: 0.56 ± 0.04, -0.95 ± 0.04
ethynyl: 0.48 ± 0.02, -1.00 ± 0.02
bromo: 0.68 ± 0.02, -1.18 ± 0.02
chloromethyl: 0.69 ± 0.02, -0.90 ± 0.02
fluoro: 0.60 ± 0.02, -1.28 ± 0.02
4-(trifluoromethyl)phenyl: 0.56 ± 0.05, -0.95 ± 0.05
4-aminophenyl: 0.59 ± 0.04, -0.97 ± 0.04
cyanomethyl: 0.69 ± 0.02, -0.82 ± 0.02
4-fluorophenyl: 0.56 ± 0.04, -0.96 ± 0.04
trimethylsilyl: 0.39 ± 0.03, -0.75 ± 0.03
tert-butyl: 0.58 ± 0.03, -1.14 ± 0.03
trifluoromethyl: 0.76 ± 0.03, -1.01 ± 0.03
4-cyanophenyl: 0.51 ± 0.04, -0.94 ± 0.04
4-pyridyl: 0.53 ± 0.03, -0.95 ± 0.03
methylthio: 0.63 ± 0.02, -0.91 ± 0.02
isopropenyl: 0.38 ± 0.02, -0.90 ± 0.02
4-methylphenyl: 0.56 ± 0.04, -0.97 ± 0.04
cyclopropyl: 0.68 ± 0.02, -0.84 ± 0.02
difluoromethyl: 0.69 ± 0.03, -0.76 ± 0.02
phenyl: 0.55 ± 0.03, -0.97 ± 0.03
dimethylphosphino: 0.56 ± 0.02, -0.89 ± 0.02
chloro: 0.71 ± 0.02, -1.19 ± 0.02
2-oxopropyl: 0.54 ± 0.03, -0.95 ± 0.03
vinyl: 0.55 ± 0.02, -0.97 ± 0.02
nitro: 0.33 ± 0.03, -1.13 ± 0.02
ethyl: 0.52 ± 0.02, -0.94 ± 0.02
propargyl: 0.56 ± 0.02, -0.96 ± 0.03
4-methoxyphenyl: 0.60 ± 0.04, -0.96 ± 0.04
cyano: 0.43 ± 0.02, -0.95 ± 0.02